Computed reactions, easiest found (gas phase, no zero-point energy; reactants and products apart; closed-shell steps only; machine-learned potential)

**C[SiH2]C(C)OP(C)SC**
1. CC[SiH](C)OP(C)SC; reaction energy -47 ± 1 kcal/mol, activation energy 56 ± 1 kcal/mol
2. CSP(C)O[SiH2]C(C)C; reaction energy -34 ± 1 kcal/mol, activation energy 59 ± 1 kcal/mol
3. C=C[SiH2]C.CSP(C)O; reaction energy +14 ± 1 kcal/mol, activation energy 62 ± 1 kcal/mol
4. CCOP(C)SC[SiH2]C; reaction energy -4 ± 1 kcal/mol, activation energy 91 ± 1 kcal/mol

---

**CCO/C=C\Cl.OC(Cl)=C=S**
1. CCOCC(Cl)C(=S)C(=O)Cl; reaction energy -50 ± 1 kcal/mol, activation energy 24 ± 1 kcal/mol  (addition)

---

**BrC1=CCS1.CNC(=O)N=S**
1. CNC(=O)N1CC=C(Br)SS1; reaction energy -65 ± 1 kcal/mol, activation energy 11 ± 1 kcal/mol

---

**C=CC(C)CC(N)=C(C)C**
1. C[C@H]1CC(=N)C(C)(C)[C@@H]1C; reaction energy -24 ± 1 kcal/mol, activation energy 44 ± 1 kcal/mol
2. CC(C)=C1CC(C)CCN1; reaction energy -16 ± 1 kcal/mol, activation energy 62 ± 1 kcal/mol
3. C=CC(C)CC(=N)C(C)C; reaction energy -3 ± 1 kcal/mol, activation energy 66 ± 1 kcal/mol  ([1,3] hydrogen shift)
4. C[C@H]1C=CC(C)(C)[C@H](N)C1; reaction energy -18 ± 1 kcal/mol, activation energy 110 ± 1 kcal/mol

---

**CC#CSCCCN**
1. C=CCN.CC=C=S; reaction energy +14 ± 1 kcal/mol, activation energy 43 ± 1 kcal/mol
2. C[C-]1C2C(N)CC[S+]12; reaction energy +22 ± 1 kcal/mol, activation energy 69 ± 2 kcal/mol
3. C=CCSC#CC.N; reaction energy +15 ± 1 kcal/mol, activation energy 72 ± 1 kcal/mol  (loss of ammonia)
4. CC1[C]SCCCN1; reaction energy +21 ± 1 kcal/mol, activation energy 72 ± 1 kcal/mol
5. C[C-]1C2C(CN)C[S+]12; reaction energy +36 ± 1 kcal/mol, activation energy 83 ± 2 kcal/mol
6. C=N.CC#CSCC; reaction energy +22 ± 1 kcal/mol, activation energy 106 ± 1 kcal/mol

---

**O=C1[BH-]2N3CC(O)C1C[O+]23**
1. O=C1[C@H]2COBN1C[C@@H]2O; reaction energy -73 ± 1 kcal/mol, activation energy 22 ± 2 kcal/mol
2. O=C[BH-]1N2CC(O)=CC[O+]12; reaction energy +22 ± 1 kcal/mol, activation energy 61 ± 1 kcal/mol